Loss of formaldehyde: 12 computed examples (gas phase, electronic energies; products apart; closed-shell steps only)

reaction energy in kcal/mol
COOCPNN>>C=O.COPNN  -56.8 ± 0.5
C/C=C/C(C=O)CO>>C/C=C/C=C\O.C=O  24.9 ± 0.3
CNOC(=S)C(/C=C/F)CO>>C=O.CNOC(=S)/C=C/CF  17.5 ± 0.8
CNOC(=S)C(/C=C/F)CO>>C=O.CNOC(=S)/C=C\CF  21.8 ± 0.8
COC1(/C=C\Br)CO1>>BrC/C=C1\CO1.C=O  19.4 ± 0.6
C=CN(N)COC>>C=CN(C)N.C=O  13.4 ± 0.5
C=C(CO)/N=C(\F)OC>>C=C=NC(F)OC.C=O  37.2 ± 0.6
C/C(F)=C(/C=O)CO>>C/C(F)=C\C=O.C=O  21.2 ± 0.6
CCC(C)(CF)OC>>C=O.CCC(C)CF  10.5 ± 0.6
C=C(C)C(CO)C(=C)C>>C=C(C)CC(=C)C.C=O  18.3 ± 0.4
OCC1CNCO1>>C1COCN1.C=O  23.4 ± 0.5
C=C(CO)/N=C(\F)OC>>C=C/N=C(\F)OC.C=O  19.6 ± 0.6